Lowest calculated barriers found (gas phase, electronic energies; reactants and products apart; closed-shell steps only; ±0.7 kcal/mol)

CP(C)C.N=C=NCCF
1. CP(C)C/C(N)=N\CCF; barrier 73.5 kcal/mol; ΔE = -21.7 kcal/mol  (addition)
2. C.CP(C)N=C=NCCF; barrier 73.9 kcal/mol; ΔE = -8.7 kcal/mol

* * *

CC(=O)OCN=C=N.CP(C)C
1. C.CC(=O)OCN=C=NP(C)C; barrier 71.7 kcal/mol; ΔE = -8.4 kcal/mol
2. CC(=N)N(COC(C)=O)P(C)C; barrier 72.9 kcal/mol; ΔE = -26.5 kcal/mol
3. C.CP(C)CC(=O)OCN=C=N; barrier 104.7 kcal/mol; ΔE = -0.7 kcal/mol

* * *

CCCN=C=N.CP(C)C
1. CCC/N=C(/N)CP(C)C; barrier 68.3 kcal/mol; ΔE = -21.6 kcal/mol  (addition)
2. C.CCCN=C=NP(C)C; barrier 72.6 kcal/mol; ΔE = -9.4 kcal/mol

* * *

COCCN=C=N.CP(C)C
1. COCCNC(=N)CP(C)C; barrier 71.6 kcal/mol; ΔE = -24.0 kcal/mol  (addition)

* * *

CN=C=N.CP(C)C
1. C/N=C(\[NH-])[P+](C)(C)C; barrier 16.3 kcal/mol; ΔE = -1.4 kcal/mol  (addition)
2. C/N=C(\C)NP(C)C; barrier 77.7 kcal/mol; ΔE = -26.5 kcal/mol

* * *

CP(C)C.N=C=NCC(=O)O
1. CP(C)CC(=O)CN=C=N.O; barrier 78.7 kcal/mol; ΔE = 7.2 kcal/mol
2. CP(C)CC(O)(O)CN=C=N; barrier 78.8 kcal/mol; ΔE = -2.2 kcal/mol  (addition)

* * *

CP(C)C.N=C=NC[SiH3]
1. C[PH](C)(C)N(C#N)C[SiH3]; barrier 19.3 kcal/mol; ΔE = 12.8 kcal/mol  (addition)

* * *

C=CO.CC(=O)CN=C=N
1. CC(=O)CN(C=N)CC=O; barrier 65.5 kcal/mol; ΔE = -22.2 kcal/mol  (addition)